Easiest reactions found, calculated (electronic energies, gas phase; products apart; closed-shell steps only)

# CCC(CC)CC(=S)Cl

| product | barrier (kJ/mol) | reaction energy (kJ/mol) |
|---|---|---|
| CCC(C=C=S)CC.Cl | 189 ± 3 | +91 ± 3 |
| CCC(/C=C(/S)Cl)CC | 249 ± 3 | +22 ± 3 |
| CCC1CCC(=S)C1.Cl | 261 ± 3 | +1 ± 3 |
| CC[C@@H]1CC[C@@](S)(Cl)C1 | 275 ± 3 | -50 ± 3 |
| C=C(Cl)SC(CC)CC | 316 ± 9 | +25 ± 3 |

# C=C(N)C1(C)CC(Cl)=NN1

| product | barrier (kJ/mol) | reaction energy (kJ/mol) |
|---|---|---|
| C[C@]1(N)[C@@]2(C)C[C@]1(Cl)N=N2 | 231 ± 3 | +79 ± 3 |
| C[C@@]12C[C@@](Cl)(CC1=N)NN2 | 253 ± 3 | -14 ± 3 |
| C=C(Cl)[N-]/[NH+]=C(\C)C(=C)N | 262 ± 3 | +103 ± 3 |
| C=C1N[C@@]2(Cl)C[C@]1(C)NN2 | 263 ± 3 | +27 ± 3 |
| CC(=N)C1(C)CC(Cl)=NN1 | 282 ± 3 | -15 ± 3 |
| C=C(Cl)N1CC(N)=C(C)N1 | 303 ± 3 | +77 ± 3 |